Isomers by computed energy, kcal/mol (electronic energies, gas phase; best shapes found; machine-learned potential)

| isomer | energy |
|---|---|
| NCCC[SiH2]N=C=O | 0 |
| O=C1NCCC([SiH3])N1 | 19 ± 1 |
| N[C@@H]1C[C@@H]([SiH3])N=C1O | 38 ± 1 |
| NCCC([SiH3])N=C=O | 39 ± 1 |
| NCCC1[SiH2]N1C=O | 50 ± 1 |
| NCCC1N=C(O)[SiH2]1 | 55 ± 1 |

---

| isomer | energy |
|---|---|
| S[C@@]12CCNC[C@@H](CN1)C2 | 0 |
| C=CC(=S)NCC(C)CN | 3 ± 1 |
| C=C[C@@]1(S)C[C@@H](CN)CN1 | 12 ± 1 |
| C=C[C@@]1([S-])C[C@@H](CN)C[NH2+]1 | 27 ± 1 |

---

| isomer | energy |
|---|---|
| CCCC(=O)S | 0 |
| CCC(=O)CS | 6 ± 1 |
| C/C=C(\O)CS | 15 ± 1 |
| CCC1(O)CS1 | 15 ± 1 |
| CC/C(O)=C\S | 16 ± 1 |

---

| isomer | energy |
|---|---|
| NC(=O)C(=O)C[BH2-]O[NH3+] | 0 |
| N[O+]1[BH2-]CC(=O)C1(N)O | 18 ± 1 |
| N[O+]1[BH2-]C=C(O)C1(N)O | 29 ± 1 |

---

| isomer | energy |
|---|---|
| C[SiH]1CCCCO1 | 0 |
| CC1CCCO[SiH2]1 | 13 ± 1 |
| C[SiH2]CCCC=O | 40 ± 1 |
| C[SiH2]C1CCCO1 | 46 ± 1 |
| C[SiH2]/C=C/CCO | 50 ± 1 |
| C=CCC(O)[SiH2]C | 54 ± 1 |

---

| isomer | energy |
|---|---|
| C=NC(C)=C=CC=O | 0 |
| C/N=C(/C)C#CC=O | 2 ± 1 |
| CC1=C=C(C=O)CN1 | 8 ± 1 |

---

| isomer | energy |
|---|---|
| CC1=CC(OO)NC1=S | 0 |
| CC1=CC(OO)N=C1S | 13 ± 1 |
| CC1=CC=NC1(S)OO | 16 ± 1 |
| CC1=C[C@@H]2N[C@@]1(S)OO2 | 24 ± 1 |
| CC1=C[C@@H]2[NH2+][C@@]1([S-])OO2 | 38 ± 1 |

---

| isomer | energy |
|---|---|
| C=C(Cl)C(F)CN | 0 |
| C[C@@]1(Cl)[C@H](N)[C@H]1F | 11 ± 1 |
| NC[C@@H]1C[C@]1(F)Cl | 11 ± 1 |
| FC1C[NH2+]C[C-]1Cl | 50 ± 1 |
| C=C(Cl)[C-](F)C[NH3+] | 64 ± 1 |

---

| isomer | energy |
|---|---|
| C=C(C)OCC(=O)Cl | 0 |
| C=C(Cl)OCC(C)=O | 8 ± 1 |
| C=C1COC(Cl)CO1 | 10 ± 1 |
| C[C@@]12CO[C@@](Cl)(C1)O2 | 16 ± 1 |
| C=C(Cl)O/C=C(\C)O | 19 ± 1 |
| C=C(O)COC(=C)Cl | 20 ± 1 |
| C=C(Cl)[OH+]/C=C(/C)[O-] | 80 ± 1 |

---

| isomer | energy |
|---|---|
| Cc1oc([S-])nc1C=[N+]=O | 0 |
| CC1=C2C(N=O)N2C(=S)O1 | 45 ± 2 |
| C/C([O-])=C1/C(N=O)N1C#[S+] | 61 ± 2 |
| C=C1OC(=S)N2[C@@H]3N(O)[C@@]132 | 63 ± 2 |